Calculated reactions, lowest barriers found (electronic energies, gas phase; products apart; closed-shell steps only)

**C=C1[C@@H](CCl)[C@@]1(C)O**

| product | reaction energy (kcal/mol) | barrier (kcal/mol) |
|---|---|---|
| CC(=O)/C(C)=C/CCl | -35.2 ± 0.6 | 26.2 ± 2.1 |
| C=C1C(=C)C1(C)O.Cl | +26.4 ± 0.6 | 68.8 ± 0.6 |
| C=C1C(=C)C1CCl.O | +21.3 ± 0.6 | 76.1 ± 0.6 |

**CN[C@@]1(OCN)[C@@H]2C[C@@]21C**

| product | reaction energy (kcal/mol) | barrier (kcal/mol) |
|---|---|---|
| C/N=C(\OCN)C1(C)CC1 | -26.2 ± 0.7 | 44.4 ± 0.7 |
| C=C(C)/C=C(\NC)OCN | -26.3 ± 0.7 | 49.2 ± 0.7 |
| C/N=C1\[C@@H]2C[C@]12C.NCO | +18.0 ± 0.8 | 49.3 ± 0.7 |
| C=N.CN[C@@]1(O)[C@@H]2C[C@@]21C | +18.7 ± 0.7 | 58.8 ± 0.7 |
| C=CC(C=C)(NC)OCN | -14.4 ± 0.7 | 62.7 ± 0.7 |

**C[C@@H](N)[C@@H](C)NNC=S**

| product | reaction energy (kcal/mol) | barrier (kcal/mol) |
|---|---|---|
| C[C@@H](N)[C@@H](C)N/N=C/S | +10.4 ± 0.6 | 40.6 ± 0.6 |
| CC(=N)C(C)N.N=CS | +4.7 ± 0.6 | 49.2 ± 0.6 |
| C[C-](NNC=S)C(C)[NH3+] | +65.8 ± 0.7 | 69.5 ± 0.6 |
| C[C@@H](N)[C@H]1C[C@H](S)NN1 | +2.5 ± 0.6 | 74.8 ± 0.7 |